Calculated barriers (electronic energies, gas phase; relative to separate molecules)

{
 "reactant": "C=NN(SN)C1CC1",
 "reactions_kj_mol": [
  {
   "product": "C/N=N/C1CC1.N=S",
   "barrier": 160,
   "error": 2
  },
  {
   "product": "C#N.N/[SH]=N\\C1CC1",
   "barrier": 190,
   "error": 2,
   "type": "loss of hydrogen cyanide"
  },
  {
   "product": "C=CCC/N=N/SN",
   "barrier": 229,
   "error": 2
  },
  {
   "product": "C/N=N/SN.C1=CC1",
   "barrier": 282,
   "error": 2
  },
  {
   "product": "C/N=N\\SN.C1=CC1",
   "barrier": 334,
   "error": 3
  }
 ]
}
{
 "reactant": "BrC1C=CS1.CN1C=C1CF",
 "reactions_kj_mol": [
  {
   "product": "CN1C2[S+]3[CH-]C(C3Br)C21CF",
   "barrier": 22,
   "error": 3,
   "type": "cycloaddition"
  }
 ]
}
{
 "reactant": "C[C@@H](P)[C@](C)(F)CN",
 "reactions_kj_mol": [
  {
   "product": "C=C(CN)C(C)P.F",
   "barrier": 220,
   "error": 2,
   "type": "loss of hydrogen fluoride"
  },
  {
   "product": "C/C(=C\\N)C(C)P.F",
   "barrier": 242,
   "error": 2,
   "type": "loss of hydrogen fluoride"
  },
  {
   "product": "C/C=C(\\C)CN.FP",
   "barrier": 250,
   "error": 2
  },
  {
   "product": "C/C(=C/N)C(C)P.F",
   "barrier": 256,
   "error": 2,
   "type": "loss of hydrogen fluoride"
  },
  {
   "product": "C=CC(C)(F)CN.P",
   "barrier": 303,
   "error": 2
  },
  {
   "product": "CC(F)CN.CC=P",
   "barrier": 372,
   "error": 2
  },
  {
   "product": "C.CC(F)(C=P)CN",
   "barrier": 382,
   "error": 9,
   "type": "loss of methane"
  }
 ]
}